O=CC1CO1 with 8 partners: lowest computed barriers found (electronic energies, gas phase; relative to separate molecules; from a machine-learned potential)

| partner | products | barrier (kcal/mol) | reaction energy (kcal/mol) |
|---|---|---|---|
| phosphoric acid | O=P(O)(O)O[C@@H](O)[C@H]1CO1 | 4.4 ± 0.7 | -13.2 ± 0.7 |
| formic acid | O=CO[C@@H](O)[C@H]1CO1 | 9.9 ± 0.3 | -11.8 ± 0.3 |
| formonitrile oxide | C1=NO[C@@H]([C@H]2CO2)O1 | 14.6 ± 0.6 | -35.1 ± 0.6 |
| isoprene | CC1=CCO[C@@H]([C@@H]2CO2)C1 | 22.9 ± 0.4 | -25.9 ± 0.4 |
| aniline | O[C@@H](Nc1ccccc1)[C@@H]1CO1 | 32.8 ± 0.8 | -12.0 ± 0.8 |
| silane | [SiH3]OCC1CO1 | 35.1 ± 0.4 | -42.8 ± 0.4 |
| pyrrole | O[C@@H]([C@@H]1C=CN=C1)[C@H]1CO1 | 37.4 ± 0.7 | -0.2 ± 0.7 |
| methyl vinyl ether | COC(C)O/C=C1\CO1 | 43.8 ± 0.4 | -0.5 ± 0.4 |